Computed reactions and their energies (gas phase, electronic energies; products apart; closed-shell steps only; from a machine-learned potential, ±0.5 kcal/mol)

{
  "reactant": "CC(O)(ON)OC#CN",
  "reactions_kcal_mol": [
    {
      "product": "CC(=O)ON.NC=C=O",
      "reaction_energy": -25.3
    },
    {
      "product": "C=C(O)ON.NC=C=O",
      "reaction_energy": 0.9
    }
  ]
}


{
  "reactant": "CSC#CC1CN1",
  "reactions_kcal_mol": [
    {
      "product": "C/N=C/C#CSC",
      "reaction_energy": -11.9
    },
    {
      "product": "CNCC=C=C=S",
      "reaction_energy": -7.5
    },
    {
      "product": "CSC=C=CC=N",
      "reaction_energy": -18.4
    }
  ]
}


{
  "reactant": "OCC1=NNCC1",
  "reactions_kcal_mol": [
    {
      "product": "C1=NNCC1.C=O",
      "reaction_energy": 23.2,
      "type": "loss of formaldehyde"
    },
    {
      "product": "O/C=C1\\CCNN1",
      "reaction_energy": 14.3,
      "type": "[1,3] hydrogen shift"
    },
    {
      "product": "C=CC(CO)N=N",
      "reaction_energy": 24.5
    },
    {
      "product": "C=C1CCN=N1.O",
      "reaction_energy": 13.3,
      "type": "loss of water"
    },
    {
      "product": "C=O.[C-]#[N+]NCC",
      "reaction_energy": 51.9,
      "type": "loss of formaldehyde"
    }
  ]
}


{
  "reactant": "C=CC/C(F)=N\\O",
  "reactions_kcal_mol": [
    {
      "product": "C[C@H]1C[C@@]1(F)N=O",
      "reaction_energy": 21.5
    },
    {
      "product": "CC1CC(F)=NO1",
      "reaction_energy": -11.3
    },
    {
      "product": "C/C=C\\C(F)=N/O",
      "reaction_energy": -2.6
    },
    {
      "product": "FC1=NOCCC1",
      "reaction_energy": -9.9
    },
    {
      "product": "C#C.C=C(F)NO",
      "reaction_energy": 51.5,
      "type": "loss of acetylene"
    }
  ]
}